Easiest reactions found, calculated (gas phase, no zero-point energy; products apart; closed-shell steps only)

# C[C@H]1COC[C@@H](F)C1

| product | reaction energy (kJ/mol) | barrier (kJ/mol) |
|---|---|---|
| CC1C=CCOC1.F | +64 ± 2 | 287 ± 2 |
| CC1CC=COC1.F | +43 ± 2 | 288 ± 2 |
| C=C(C)CC(F)CO | +47 ± 2 | 350 ± 2 |
| C=C(F)CC(C)CO | +50 ± 2 | 380 ± 2 |
| C[C@@H](F)C[C@@H](C)C=O | -6 ± 2 | 382 ± 9 |
| CC(C)CC(F)C=O | +14 ± 2 | 384 ± 9 |
| CC[C@@H]1C[C@H](F)CO1 | +9 ± 2 | 433 ± 2 |
| C[C@H]1CO[C@@](C)(F)C1 | -42 ± 2 | 444 ± 2 |